Isomers by computed energy, kJ/mol (gas phase, no zero-point energy; best shapes found; from a machine-learned potential)

| isomer | energy |
|---|---|
| C=c1c(SC)ns/c1=C(/C)Cl | 0 |
| CSC1=NSC(=C=C(C)Cl)C1 | 73 ± 9 |
| CSC1=NSCC1=C=C(C)Cl | 74 ± 9 |
| CSC1(N=S)CC1=C=C(C)Cl | 331 ± 9 |

| isomer | energy |
|---|---|
| N#CC/N=C(\[O-])F | 0 |
| N#C[CH-]NC(=O)F | 90 ± 2 |
| [O-]/C(F)=N/C1=NC1 | 123 ± 2 |

| isomer | energy |
|---|---|
| CC1CCC(=O)CS1 | 0 |
| CC1CCC(O)=CS1 | 37 ± 2 |
| CC1CC=C(O)CS1 | 42 ± 2 |
| C/C=C\CC(=O)CS | 88 ± 2 |
| CCCCC(=O)C=S | 89 ± 2 |
| C=C(O)CCC(C)=S | 101 ± 2 |
| CSC(C)CC=C=O | 106 ± 2 |
| C=CC(C)SCC=O | 115 ± 2 |
| CC1CCC2(O)[CH-][S+]12 | 237 ± 2 |

| isomer | energy |
|---|---|
| C/C(=C/[C@H](C)O)[C@H](C)Br | 0 |
| C[C@@H]([C@@H]1O[C@H]1C)[C@H](C)Br | 40 ± 3 |
| C[C@H]([C@H]1O[C@H]1C)[C@H](C)Br | 43 ± 3 |

| isomer | energy |
|---|---|
| C=NC(Cl)C(C)=S | 0 |
| CN1C=C(CCl)S1 | 72 ± 2 |
| C=C1SN(C)C1Cl | 72 ± 2 |
| CN1S[C@]2(Cl)C[C@H]12 | 140 ± 2 |

| isomer | energy |
|---|---|
| CC/C(=C\F)N(C)C | 0 |
| C[C@H]1[C@H](F)[C@H]1N(C)C | 35 ± 2 |
| CC/C(=[C-]\F)[NH+](C)C | 235 ± 2 |
| C/C=C(\[CH-]F)[NH+](C)C | 255 ± 2 |
| C/C=C(/[CH-]F)[NH+](C)C | 266 ± 2 |